Lowest calculated barriers found (electronic energies, gas phase; relative to separate molecules; products apart, ions in contact; closed-shell steps only; from a machine-learned potential)

Reactions of C/C=C(\C)C(CCl)=C(C)C
→ CC1=C(CCl)C(C)(C)C1C: barrier 38.8 ± 0.7 kcal/mol   ΔE 2.5 ± 0.7 kcal/mol
→ CC1=CC(C)C(C)=C1CCl.[H][H]: barrier 95.5 ± 2.1 kcal/mol   ΔE 11.8 ± 0.7 kcal/mol

* * *

Reactions of C/C=C\[C@H](C)[C@@]1(N)CO1
→ C/C=C\C(C)C(=N)CO: barrier 32.5 ± 0.6 kcal/mol   ΔE -13.5 ± 0.6 kcal/mol
→ C/C=C\[C@H](C)[C@H](N)C=O: barrier 38.3 ± 0.6 kcal/mol   ΔE -14.5 ± 0.6 kcal/mol
→ C/C=C/C(C)CC(N)=O: barrier 56.5 ± 0.6 kcal/mol   ΔE -38.8 ± 0.6 kcal/mol
→ C/C=C\C(C)CC(N)=O: barrier 58.3 ± 0.6 kcal/mol   ΔE -37.5 ± 0.6 kcal/mol
→ C/C=C\CC.N=C1CO1: barrier 68.5 ± 0.6 kcal/mol   ΔE 28.0 ± 0.6 kcal/mol

* * *

Reactions of CC1=NCON1.CNN(C)C=S
→ CNN(C)CSC1(C)N=CON1: barrier 39.6 ± 0.8 kcal/mol   ΔE -4.1 ± 0.9 kcal/mol

* * *

Reactions of CCC(=O)/C(C)=C(\N)CC
→ CCC(=N)/C(C)=C(\O)CC: barrier 8.7 ± 0.7 kcal/mol   ΔE 6.1 ± 0.7 kcal/mol

* * *

Reactions of CSN(N)B(CF)CCN
→ C=[B-](CF)N(N)[S+](C)CN: barrier 80.5 ± 0.7 kcal/mol   ΔE 53.7 ± 0.7 kcal/mol
→ C=N.CSN(N)B(C)CF: barrier 80.8 ± 2.1 kcal/mol   ΔE 18.2 ± 0.7 kcal/mol

* * *

Reactions of CC(C)(C#N)/C=C/N
→ CC1(C)C(=N)C1C=N: barrier 62.1 ± 0.6 kcal/mol   ΔE 35.5 ± 0.6 kcal/mol
→ CC(C)(C#N)CC=N: barrier 67.2 ± 0.6 kcal/mol   ΔE 0.0 ± 0.6 kcal/mol
→ CC1(/C=C/N)CC1=N: barrier 112.5 ± 0.6 kcal/mol   ΔE 37.6 ± 0.6 kcal/mol

* * *

Reactions of CO[C@H]1C[C@]1(C)N
→ COCCC(C)=N: barrier 52.3 ± 0.5 kcal/mol   ΔE -14.2 ± 0.5 kcal/mol
→ COC(C)C(C)=N: barrier 55.3 ± 0.5 kcal/mol   ΔE -16.6 ± 0.5 kcal/mol
→ C=C(N)C(C)OC: barrier 64.7 ± 0.5 kcal/mol   ΔE -14.1 ± 0.5 kcal/mol
→ CO[C-]1CC1(C)[NH3+]: barrier 72.5 ± 0.5 kcal/mol   ΔE 70.9 ± 0.5 kcal/mol
→ CO[C@H]1[CH-][C@]1(C)[NH3+]: barrier 72.6 ± 0.5 kcal/mol   ΔE 69.5 ± 0.5 kcal/mol
→ C=[O+][CH-]C(C)(C)N: barrier 76.1 ± 0.5 kcal/mol   ΔE 39.7 ± 0.5 kcal/mol

* * *

Reactions of CSC(=O)CBr.[CH2-][S+](C)C
→ CSC([O-])(CBr)C[S+](C)C: barrier 3.9 ± 0.7 kcal/mol   ΔE -15.4 ± 0.7 kcal/mol
→ CC[S+](C)C.O=C([S-])CBr: barrier 26.6 ± 0.7 kcal/mol   ΔE -28.9 ± 0.7 kcal/mol